Loss of formaldehyde: 15 computed examples (gas phase, no zero-point energy; products apart; closed-shell steps only)

(barrier, reaction energy; kcal/mol)
- COCC#CC(F)F → C=C=CC(F)F.C=O: 47.9 ± 0.6, 2.9 ± 0.6
- C/C(O)=C\CCO → C=CC(C)O.C=O: 54.2 ± 0.3, 25.5 ± 0.3
- COC/C=C(/C)O → C=CC(C)O.C=O: 55.1 ± 0.3, 18.4 ± 0.3
- C=C(OCCCl)C(=C)SCO → C=C(S)C(=C)OCCCl.C=O: 55.5 ± 0.8, 18.9 ± 0.8
- C=C1[C@@H](CC)[C@@]1(Cl)OC → C=O.CCC1C(C)=C1Cl: 64.5 ± 0.6, 22.3 ± 0.6
- COC(=C=O)B(C)N → C=O.CB(N)C#CO: 67.5 ± 0.6, 30.4 ± 0.6
- COC1(F)C/C1=C\O → C=O.OCC1=C(F)C1: 70.2 ± 0.6, 38.2 ± 0.6
- COC(=O)/C=C(\O)CS → C=O.O=C=CC(O)CS: 81.8 ± 0.6, 50.8 ± 0.6
- COC[C@@H](Cl)[C@@H](C)CC=O → C=O.C[C@@H](Cl)[C@@H](C)CC=O: 90.9 ± 2.1, 7.3 ± 0.7
- CC1(C)C=C(CO)CN1 → C=O.CC1(C)C=CCN1: 91.2 ± 0.6, 20.9 ± 0.6
- NC(=O)/C=C(\O)CCCO → C=O.CC/C(O)=C/C(N)=O: 94.4 ± 0.7, 19.0 ± 0.7
- OCC/C(O)=C/c1cccs1 → C/C(O)=C/c1cccs1.C=O: 97.5 ± 0.8, 18.4 ± 0.8
- NC/C=C(\O)CCCO → C=O.CC/C(O)=C/CN: 101.1 ± 0.6, 18.3 ± 0.6
- C/C(CN)=C(\C)NCCO → C=O.CN/C(C)=C(/C)CN: 101.5 ± 0.7, 19.9 ± 0.7
- CC=C=NCC(=O)CO → C=O.CC=C=NCC=O: 103.9 ± 0.7, 26.8 ± 0.6